Computed activation energies (electronic energies, gas phase; relative to separate molecules; ±4 kJ/mol)

reaction, barrier (kJ/mol)
C=C1NC12CO2.CP1CN2CC21 >> CC1=NC12CO2.CP1CN2CC21  107